Computed reactant, transition state and product (electronic energies, gas phase; machine-learned potential, ±0.016 eV)

CO[C@H]1C[C@@H]1CC(C)=O → COCC/C=C/C(C)=O

Reactant (Å):
C 0.656 1.411 1.012
C -0.607 0.996 0.308
C 0.358 -0.046 0.740
O -1.806 1.071 1.004
C -2.309 2.391 1.018
C 1.166 -0.781 -0.288
C 0.522 -2.070 -0.761
C 1.159 -2.727 -1.960
O -0.438 -2.548 -0.203
H 0.545 1.752 2.031
H 1.436 1.893 0.440
H -0.688 1.207 -0.756
H 0.035 -0.631 1.589
H -3.238 2.374 1.580
H -2.507 2.747 0.004
H -1.604 3.074 1.499
H 1.360 -0.147 -1.158
H 2.154 -1.044 0.105
H 0.756 -3.726 -2.091
H 0.947 -2.132 -2.850
H 2.243 -2.767 -1.849

Transition state (Å), 2.74 eV above it:
C -0.031 0.798 1.308
C -1.186 0.792 0.239
C 0.351 -0.611 1.163
O -2.125 1.764 0.306
C -1.604 3.086 0.358
C 0.764 -0.811 -0.187
C 0.719 -2.206 -0.746
C 1.771 -2.573 -1.758
O -0.136 -2.989 -0.390
H -0.448 1.070 2.280
H 0.760 1.497 1.038
H -1.695 -0.174 0.198
H -0.180 -1.389 1.693
H -2.458 3.755 0.387
H -1.003 3.290 -0.528
H -0.997 3.234 1.251
H -0.117 -0.046 -0.711
H 1.632 -0.229 -0.498
H 1.556 -3.547 -2.185
H 1.823 -1.817 -2.541
H 2.744 -2.593 -1.263

Product (Å), at -0.34 eV:
C -0.515 0.581 0.980
C -1.719 1.021 0.145
C -0.124 -0.812 0.622
O -2.283 2.239 0.570
C -1.485 3.359 0.255
C 0.986 -1.145 -0.043
C 1.271 -2.553 -0.429
C 2.482 -2.762 -1.299
O 0.562 -3.476 -0.078
H -0.802 0.633 2.032
H 0.326 1.256 0.825
H -2.512 0.278 0.231
H -0.807 -1.615 0.881
H -2.085 4.242 0.450
H -1.197 3.347 -0.801
H -0.581 3.405 0.866
H -1.429 1.085 -0.911
H 1.703 -0.388 -0.340
H 2.596 -3.815 -1.534
H 2.374 -2.184 -2.217
H 3.375 -2.394 -0.790

Bond lengths, start to saddle to product (Å; atoms in order): C2–C3 1.48, 2.28, 2.48; C6–H17 1.09, 1.28, 3.40; C2–H17 2.71, 1.66, 1.10